Calculated reactions, lowest barriers found (gas phase, electronic energies; reactants and products apart; closed-shell steps only)

From CC(Br)OC=N.CCCC(F)P
  CCC[C@@H](F)P[C@@H](N)O[C@@H](C)Br   barrier 1.76 ± 0.04 eV; energy change -0.65 ± 0.04 eV  (addition)

From C=C(F)C1=C(O)C=CN(C)O1
  C=C(F)C(=O)/C(O)=C\C=N/C   barrier 0.84 ± 0.03 eV; energy change -1.33 ± 0.03 eV  (ring opening)
  C=C(F)C1(C)ON=CC=C1O   barrier 2.21 ± 0.09 eV; energy change -0.63 ± 0.03 eV  ([1,5] shift of a group)
  C=C(F)C1=C(O)C/C(=N/C)O1   barrier 2.67 ± 0.03 eV; energy change -1.91 ± 0.03 eV

From CC1=C(C)[Si](C)(C)ON=C1
  CC1=C(C)[Si](C)(C)OC1=N   barrier 3.06 ± 0.03 eV; energy change -1.99 ± 0.03 eV
  [C-]#[N+]O[Si](C)(C)/C(C)=C/C   barrier 4.31 ± 0.03 eV; energy change 1.67 ± 0.03 eV

From OC1CCC=C(Cl)N1
  N=C(Cl)CCCC=O   barrier 1.75 ± 0.02 eV; energy change 0.11 ± 0.02 eV
  N/C(Cl)=C\CCC=O   barrier 1.97 ± 0.02 eV; energy change 0.42 ± 0.02 eV
  ClC1=CCCC=N1.O   barrier 2.49 ± 0.02 eV; energy change 0.68 ± 0.02 eV  (loss of water)
  ClC1=CCC=CN1.O   barrier 2.76 ± 0.02 eV; energy change 0.63 ± 0.02 eV  (loss of water)
  Cl.OC1CCC=C=N1   barrier 2.78 ± 0.02 eV; energy change 2.36 ± 0.02 eV  (loss of hydrogen chloride)
  N=C(Cl)CC/C=C/O   barrier 3.33 ± 0.02 eV; energy change 0.49 ± 0.02 eV
  OC1CCCC(Cl)=N1   barrier 3.42 ± 0.03 eV; energy change -0.20 ± 0.02 eV  ([1,3] hydrogen shift)
  N/C(Cl)=C\C/C=C/O   barrier 3.46 ± 0.02 eV; energy change 0.83 ± 0.02 eV

From C#C/C(CC)=C(\N)CS
  C#C[C@@H](CC)[C@]1(N)CS1   barrier 1.61 ± 0.03 eV; energy change 0.26 ± 0.03 eV
  C=C=C(CC)C(=N)CS   barrier 1.99 ± 0.03 eV; energy change -0.08 ± 0.03 eV  ([1,5] hydrogen shift)
  C=C=C(CC)C1(N)CS1   barrier 2.13 ± 0.03 eV; energy change 0.15 ± 0.03 eV

From NNC#CC=C=O
  N=[NH+]/[C-]=C/C=C=O   barrier 2.45 ± 0.02 eV; energy change 0.70 ± 0.02 eV  ([1,4] hydrogen shift)
  NN=C=C=C[C]O   barrier 2.70 ± 0.03 eV; energy change 2.11 ± 0.02 eV  ([1,6] hydrogen shift)
  N.N=C=C=C=C=O   barrier 2.93 ± 0.02 eV; energy change 0.35 ± 0.09 eV  (loss of ammonia)

From C=CC[O+]=C
  C1=[O+]CCC1   barrier 0.85 ± 0.01 eV; energy change -1.45 ± 0.01 eV
  C[CH+]CC=O   barrier 1.09 ± 0.01 eV; energy change 0.03 ± 0.01 eV
  [CH+]1CCOC1   barrier 1.32 ± 0.01 eV; energy change 0.92 ± 0.01 eV  (ring closure (ring of 5))

From CC(C)(C[SiH2]O)/C(C=N)=N/O
  CC(C)(C[SiH2]O)/C(=C/N)N=O   barrier 0.39 ± 0.03 eV; energy change 0.32 ± 0.03 eV  ([1,5] hydrogen shift)
  C#N.CC(C)(/C=N/O)C[SiH2]O   barrier 4.62 ± 0.09 eV; energy change 0.46 ± 0.03 eV  (loss of hydrogen cyanide)

From C=C1SC2C=C2C1=C=O
  C=C1SC2=CC2=C1C=O   barrier 3.50 ± 0.03 eV; energy change -0.16 ± 0.03 eV  ([1,5] hydrogen shift)

From C/C=C1\OC=CN1SCC
  CCSC(C)c1ncco1   barrier 1.37 ± 0.09 eV; energy change -1.33 ± 0.03 eV  ([1,3] shift of a group)
  C/C=C1/N=CCO1.CC=S   barrier 1.65 ± 0.03 eV; energy change 0.29 ± 0.03 eV

From CC(Cl)N(N)O.S=NOC1CC1
  CC(Cl)N(O)NSNOC1CC1   barrier 1.77 ± 0.04 eV; energy change -0.46 ± 0.04 eV  (addition)

From C=C(OCO)C(=O)/C=C/C=S
  C=O.CC(=O)C(=O)/C=C/C=S   barrier 1.60 ± 0.03 eV; energy change 0.23 ± 0.03 eV  (loss of formaldehyde)
  C=C(O)C(=O)/C=C/C=S.C=O   barrier 2.35 ± 0.03 eV; energy change 0.41 ± 0.03 eV  (loss of formaldehyde)